Computed reactions, easiest found (gas phase, no zero-point energy; reactants and products apart; closed-shell steps only)

Reactant: C=C1SC[SiH2]C1CC
Product: C=C.CC1=C[SiH2]CS1
Barrier: 2.35 ± 0.02 eV
Reaction energy: 0.86 ± 0.02 eV

Reactant: C=C1SC[SiH2]C1CC
Product: CCC1[SiH-]C[S+]=C1C
Barrier: 2.55 ± 0.02 eV
Reaction energy: 1.70 ± 0.02 eV

Reactant: C=C1SC[SiH2]C1CC
Product: CCC1[SiH2]CCC1=S
Barrier: 2.83 ± 0.09 eV
Reaction energy: -0.05 ± 0.02 eV

Reactant: C=C1SC[SiH2]C1CC
Product: C=C1[SH+]C[SiH2][C-]1CC
Barrier: 3.04 ± 0.03 eV
Reaction energy: 2.64 ± 0.02 eV

Reactant: C=C1SC[SiH2]C1CC
Product: CCC1[SiH2][CH-][S+]=C1C
Barrier: 3.33 ± 0.09 eV
Reaction energy: 1.22 ± 0.02 eV

* * *

Reactant: Cl[C@@H]1C=N[C@H]1Cl.O=C1CCC1
Product: Cl[C@H]1[C@H](Cl)N[C@H]1OC1=CCC1
Barrier: 1.40 ± 0.03 eV
Reaction energy: -0.22 ± 0.03 eV

* * *

Reactant: CP(C)C(=C=O)CS
Product: CP(C)C1CSC1=O
Barrier: 2.10 ± 0.03 eV
Reaction energy: -0.69 ± 0.02 eV

Reactant: CP(C)C(=C=O)CS
Product: C=S.CP(C)C=C=O
Barrier: 2.16 ± 0.03 eV
Reaction energy: 1.13 ± 0.02 eV

Reactant: CP(C)C(=C=O)CS
Product: C=S.CP(C)C#CO
Barrier: 2.61 ± 0.02 eV
Reaction energy: 2.49 ± 0.02 eV

* * *

Reactant: CSCC(=O)OC(=O)CC(N)=O
Product: CSCC(=O)OC(=O)CC(=N)O
Barrier: 2.03 ± 0.04 eV
Reaction energy: 0.55 ± 0.04 eV

Reactant: CSCC(=O)OC(=O)CC(N)=O
Product: C=C(O)OC(=O)CC(N)=O.C=S
Barrier: 2.36 ± 0.04 eV
Reaction energy: 1.86 ± 0.04 eV

Reactant: CSCC(=O)OC(=O)CC(N)=O
Product: CSCC(=O)OC(=O)/C=C(\N)O
Barrier: 2.39 ± 0.04 eV
Reaction energy: 0.40 ± 0.04 eV

Reactant: CSCC(=O)OC(=O)CC(N)=O
Product: CSCC(=O)OC(C)=O.N=C=O
Barrier: 3.70 ± 0.04 eV
Reaction energy: 0.64 ± 0.04 eV

* * *

Reactant: CO[C@@H]1B[C@@H]1C.ON1CC1=S
Product: C=C(N=O)[SH+][BH-]1C(C)C1OC
Barrier: 0.34 ± 0.03 eV
Reaction energy: -1.63 ± 0.03 eV

* * *

Reactant: CO[C@@]1(P)ON[C@H]1C
Product: CC=N.COC(=O)P
Barrier: 1.83 ± 0.09 eV
Reaction energy: -2.09 ± 0.03 eV

Reactant: CO[C@@]1(P)ON[C@H]1C
Product: COC(=P)C(C)NO
Barrier: 1.91 ± 0.02 eV
Reaction energy: -0.45 ± 0.02 eV

Reactant: CO[C@@]1(P)ON[C@H]1C
Product: CC1NOC1=P.CO
Barrier: 2.17 ± 0.02 eV
Reaction energy: 0.67 ± 0.03 eV

Reactant: CO[C@@]1(P)ON[C@H]1C
Product: CONC(C)C(=O)P
Barrier: 2.90 ± 0.02 eV
Reaction energy: -0.72 ± 0.02 eV